[1,3] hydrogen shift: 15 computed examples (gas phase, electronic energies; closed-shell steps only)

reaction energy in kcal/mol
C[C@@H](P)[C@@H](Cl)[C@H](N)F>>C[C@@H](P)[C-](Cl)[C@H]([NH3+])F  68.6 ± 0.6
C=C(C[SiH3])NO>>C/C(C[SiH3])=N/O  -16.5 ± 0.4
C/C(=C\F)C(N)=O>>C/C(=C\F)C(=N)O  10.2 ± 0.5
CS/C=C(/N)O>>CSCC(=N)O  -6.2 ± 0.4
C=C(O)[C@@]1(C)C[C@H](N)O1>>CC(=O)[C@@]1(C)C[C@H](N)O1  -9.7 ± 0.6
C=C(O)NCN>>C=C(O)[N-]C[NH3+]  45.7 ± 0.4
C=C(C[SiH3])NO>>[CH-]=C(C[SiH3])[NH2+]O  66.9 ± 0.4
CC1OCC(NO)=CS1>>CC1OC/C(=N\O)CS1  -11.1 ± 0.6
SC1C=CSNC1>>[S-]C1CC=[S+]NC1  47.7 ± 2.1
CCO[C@@H](C=O)[C@@H](C)CC>>CCO/C(=C/O)C(C)CC  7.0 ± 0.4
C=C(NC=S)C1(C)CN1>>C/C(=N/C=S)C1(C)CN1  7.7 ± 0.6
NO[C@@H]1CN1[C@@H](S)CO>>NOC1C[NH+]1C([S-])CO  15.7 ± 0.6
C=C(N)SC(C)(O)CO>>CC(=N)SC(C)(O)CO  -8.8 ± 0.6
C=C1NCC1(Cl)C=N>>CC1=NCC1(Cl)C=N  -6.8 ± 0.6
NC1=CCCC=C1>>N=C1C=CCCC1  -5.1 ± 0.5